Computed reactions and barriers (gas phase, no zero-point energy; closed-shell steps only; ±0.6 kcal/mol)

reactant: C[CH2:1]C(Cl)=[C:2]=[C:3]=[C:4]=O
product: C/[CH:1]=C(\Cl)[C:2]1=[CH:3][C:4]1=O
bonds: broken C1–H5; formed C2–C4, C3–H5
reaction energy: -3 kcal/mol
barrier: 67 kcal/mol

reactant: O=[C:3]=C=C=[C:2](Cl)C[CH3:1]
product: O=[CH:3]C#C[C:2]1(Cl)C[CH2:1]1
bonds: broken C1–H4; formed C1–C2, C3–H4
reaction energy: 5 kcal/mol
barrier: 70 kcal/mol